Calculated reactions and barriers (gas phase, no zero-point energy; relative to the pair in contact; products in contact; machine-learned potential)

reactant: O[OH:2].[O-]/C(O)=[CH:1]/COO
product: O=C(O)[CH2:1]COO.O[O-:2]
bonds: broken O2–H3; formed C1–H3
reaction energy: +10 ± 2 kJ/mol
barrier: 76 ± 2 kJ/mol

reactant: O[OH:3].[O-]/[C:2](O)=[CH:1]/COO
product: [O-][C:2](O)([CH2:1]COO)[O:3]O
bonds: broken H4–O3; formed C1–H4, C2–O3
reaction energy: -9 ± 2 kJ/mol
barrier: 82 ± 2 kJ/mol

reactant: O[OH:4].[O-]/C(O)=[CH:3]/C[O:1][OH:2]
product: O=C(O)[CH:3]1C[O:1]1.O[O-:4].[OH2:2]
bonds: broken O1–O2, O4–H5; formed O1–C3, O2–H5
reaction energy: -134 ± 2 kJ/mol
barrier: 100 ± 2 kJ/mol

---

reactant: C=[N+]([O-])[O-:3].CO[CH2:1][N:2]=C=O
product: C=[N+]([O-])[O:3][CH2:1]OC.[O-]C#[N:2]
bonds: broken C1–N2; formed C1–O3
reaction energy: +6 ± 3 kJ/mol
barrier: 97 ± 3 kJ/mol

reactant: CO[CH2:1][N:2]=C=O.[O-][N+]([O-])=[CH2:3]
product: CO[CH2:1][CH2:3][N+](=O)[O-].[O-]C#[N:2]
bonds: broken C1–N2; formed C1–C3
reaction energy: -99 ± 3 kJ/mol
barrier: 118 ± 3 kJ/mol

reactant: O=C=NC[O:1][CH3:2].[O-][N+]([O-])=[CH2:3]
product: O=C=NC[O:1][CH2:3][N+](=O)[O-].[CH3-:2]
bonds: broken O1–C2; formed O1–C3
reaction energy: +220 ± 9 kJ/mol
barrier: 283 ± 9 kJ/mol